Substitution at carbon, calculated barrier (electronic energies, gas phase; relative to the pair in contact; closed-shell steps only)

(barrier; kcal/mol)
C=[O+]C.FCc1ccco1>>C=O.C[o+]1cccc1CF  54.2 ± 0.7
FCc1ccccc1.[Br-]>>BrCc1ccccc1.[F-]  35.5 ± 0.6
CC(=O)OC(=O)Cc1ccc(Cl)cc1.[C-]#N>>CC(=O)OC(=O)Cc1ccc(C#N)cc1.[Cl-]  38.1 ± 1.1
COCCF.C[O-]>>COCCOC.[F-]  13.6 ± 0.5
C[S-].FCCl>>CSCF.[Cl-]  9.6 ± 0.3
FCc1ccc(C(F)(F)F)cc1.[Cl-]>>FCc1ccc(Cl)cc1.F[C-](F)F  81.3 ± 0.9